Lowest calculated barriers found (gas phase, no zero-point energy; products apart; closed-shell steps only)

reaction, barrier, reaction energy (kJ/mol)
CON(CO)OSC -> C=O.CSONCO | 214 ± 9 | -57 ± 2
CON(CO)OSC -> C=O.CONOSC | 215 ± 2 | 88 ± 2
CON(CO)OSC -> C=S.CON(O)CO | 246 ± 2 | 51 ± 2
C[C@H]1CO[C@@H]2C=C12 -> C=O.CC=C1C=C1 | 135 ± 1 | 82 ± 1
CCCCC#COCC -> C=C.CCCCC=C=O | 146 ± 2 | -43 ± 2
CCCCC#COCC -> C=C=COCC.C=CC | 224 ± 2 | 74 ± 2
CCCCC#COCC -> CCC/C=C\[C]OCC | 292 ± 2 | 70 ± 2
C=NOC(C)(N)ONC -> C=NOC(C)=N.CNO | 217 ± 3 | 57 ± 3
C=NOC(C)(N)ONC -> CN=O.CNOC(C)=N | 239 ± 3 | 99 ± 3
C=NOC(C)(N)ONC -> C=N.C=NOC(C)(N)O | 246 ± 3 | -79 ± 3
C[C@H]1CNS[C@](C)(Br)[C@@H]1F -> Br.C=C1SNC[C@H](C)[C@H]1F | 262 ± 3 | 117 ± 3
C[C@H]1CNS[C@](C)(Br)[C@@H]1F -> CC1=CC(C)(Br)SNC1.F | 306 ± 3 | 54 ± 3
C[C@H]1CNS[C@](C)(Br)[C@@H]1F -> C[C@@H](C=N)[C@@H](F)[C@](C)(S)Br | 338 ± 9 | 56 ± 3
C[C@H]1CNS[C@](C)(Br)[C@@H]1F -> CC1(C)NS[C@](C)(Br)[C@@H]1F | 469 ± 3 | 28 ± 3
C[C@H]1CNS[C@](C)(Br)[C@@H]1F -> CC[C@H]1NS[C@](C)(Br)[C@@H]1F | 474 ± 3 | 26 ± 3
C=C1C[BH-]2C[S+]2P1 -> CC(=P)C[BH-]1C=[S+]1 | 188 ± 2 | 144 ± 2